Lowest calculated barriers found (electronic energies, gas phase; products apart; from a machine-learned potential)

# C[C@H]1O[C@]12N=N/C2=C\N

| product | barrier (kJ/mol) | reaction energy (kJ/mol) | kind |
|---|---|---|---|
| CC1OC1=C=CN.N#N | 155 ± 3 | -138 ± 3 | retro-[2+2] cycloaddition |
| CC1O/C1=N/N=C=CN | 173 ± 3 | 55 ± 3 | ring opening |
| C[C@H]1O[C@]12N=[NH+][C-]2C=N | 186 ± 3 | 89 ± 3 | [1,4] hydrogen shift |
| C[C@H](C#N)O[C@H](N)C#N | 208 ± 3 | -256 ± 3 |  |

---

# C=C1CCOC(=C=N)CO1

| product | barrier (kJ/mol) | reaction energy (kJ/mol) | kind |
|---|---|---|---|
| C=C1OCCC(=O)CC1=N | 134 ± 3 | -156 ± 3 | [3,3] sigmatropic shift |
| C=C1CCC(=N)C(=O)CO1 | 247 ± 9 | -138 ± 3 | [1,3] shift of a group |
| C=C1CCOC2(C=N2)CO1 | 274 ± 3 | 33 ± 3 |  |
| C=CC(=C)OCC(O)=C=N | 277 ± 3 | 21 ± 3 |  |
| C=C1CCC(=O)CO1.[C-]#[NH+] | 283 ± 3 | -43 ± 3 |  |
| C=C=CCOC(=C=N)CO | 334 ± 3 | 103 ± 3 |  |

---

# CC1=C(O)CC(P)=C1C

| product | barrier (kJ/mol) | reaction energy (kJ/mol) | kind |
|---|---|---|---|
| CC1=C(C)C(P)C=C1O | 157 ± 3 | 5 ± 3 | [1,5] hydrogen shift |
| CC1=C(C)C(O)C=C1P | 159 ± 3 | 33 ± 3 | [1,5] hydrogen shift |
| CC1=C(P)CC(=O)C1C | 279 ± 3 | -29 ± 3 |  |
| CC1=C(C)C(P)CC1=O | 357 ± 3 | -51 ± 3 | [1,5] hydrogen shift |